Lowest calculated barriers found (gas phase, electronic energies; reactants and products apart; closed-shell steps only; machine-learned potential)

CC[C@@H](C)[C@@H]1CO[C@@H](C)C1
  CC[C@@H](C)[C@@H]1[CH-][OH+][C@@H](C)C1   barrier 84.2 ± 0.4 kcal/mol, reaction energy 80.0 ± 0.4 kcal/mol
  CCC[C@@H](C=O)[C@H](C)CC   barrier 90.8 ± 2.0 kcal/mol, reaction energy 1.0 ± 0.4 kcal/mol
  C.CC[C@@H](C)[C@H]1C=COC1   barrier 115.9 ± 0.4 kcal/mol, reaction energy 19.8 ± 0.4 kcal/mol
  CC[C@@H](C)[C@@H]1COC[C@H]1C   barrier 134.2 ± 0.5 kcal/mol, reaction energy 3.0 ± 0.4 kcal/mol

C=CC(F)C=S.CC1CCO1
  C=C/C(F)=C\SCC(C)OC   barrier 64.8 ± 2.1 kcal/mol, reaction energy -28.6 ± 0.8 kcal/mol

C[C@@H](O)O[C@@H](C)Cl
  C=COC(C)O.Cl   barrier 41.6 ± 0.5 kcal/mol, reaction energy 22.7 ± 0.5 kcal/mol
  CC(O)Cl.CC=O   barrier 49.3 ± 0.5 kcal/mol, reaction energy 14.3 ± 0.5 kcal/mol
  C=COC(C)Cl.O   barrier 70.3 ± 0.5 kcal/mol, reaction energy 21.8 ± 0.5 kcal/mol
  CC(O)OCCCl   barrier 72.4 ± 0.5 kcal/mol, reaction energy 7.2 ± 0.5 kcal/mol

CC(C)CSN
  CC(C)C=S.N   barrier 58.1 ± 0.4 kcal/mol, reaction energy 8.6 ± 0.4 kcal/mol
  C=C(C)C.NS   barrier 58.4 ± 0.5 kcal/mol, reaction energy 22.8 ± 0.5 kcal/mol
  C=CC.CSN   barrier 87.0 ± 2.0 kcal/mol, reaction energy 24.8 ± 0.4 kcal/mol
  CCC(C)SN   barrier 96.4 ± 0.5 kcal/mol, reaction energy -0.5 ± 0.4 kcal/mol